Easiest reactions found, calculated (gas phase, no zero-point energy; reactants and products apart; closed-shell steps only)

{"reactant": "CCOCO/N=C\\Cl", "reactions_kcal_mol": [{"product": "Cl.[C-]#[N+]OCOCC", "barrier": 63, "reaction_energy": 39, "error": 1, "type": "loss of hydrogen chloride"}, {"product": "C=C.OCO/N=C\\Cl", "barrier": 71, "reaction_energy": 18, "error": 1, "type": "loss of ethylene"}, {"product": "C=O.CCC(Cl)N=O", "barrier": 94, "reaction_energy": 22, "error": 1, "type": "loss of formaldehyde"}, {"product": "CCOCOC(=N)Cl", "barrier": 106, "reaction_energy": -33, "error": 1}]}

---

{"reactant": "NC1=C(Cl)C(F)C1", "reactions_kcal_mol": [{"product": "C=C(N)/C(Cl)=C/F", "barrier": 33, "reaction_energy": 1, "error": 1, "type": "ring opening"}, {"product": "NC1(F)CC=C1Cl", "barrier": 51, "reaction_energy": 2, "error": 1, "type": "[1,3] shift of a group"}, {"product": "Cl.N=C=C1CC1F", "barrier": 79, "reaction_energy": 42, "error": 1, "type": "loss of hydrogen chloride"}, {"product": "CC(F)C(Cl)=C=N", "barrier": 95, "reaction_energy": 8, "error": 1}]}

---

{"reactant": "COC(C)C(=N)CNO", "reactions_kcal_mol": [{"product": "C/C=C(/N)CNO.C=O", "barrier": 52, "reaction_energy": 15, "error": 1, "type": "loss of formaldehyde"}, {"product": "C=C(N)C(C)OC.N=O", "barrier": 52, "reaction_energy": 29, "error": 2}, {"product": "COC(C)C(=N)C=N.O", "barrier": 58, "reaction_energy": -25, "error": 1, "type": "loss of water"}, {"product": "C=N.COC(C)C#N.O", "barrier": 60, "reaction_energy": -12, "error": 1}]}

---

{"reactant": "C=C1NN=C1Cl.O=NC1=CC1", "reactions_kcal_mol": [{"product": "C=C1C(Cl)=NN1C1C/C1=N/O", "barrier": 10, "reaction_energy": -56, "error": 1, "type": "addition"}, {"product": "ClC1=NN[C@]12C[C@@H]1CC1=NO2", "barrier": 13, "reaction_energy": -60, "error": 1, "type": "[4+2] cycloaddition"}]}

---

{"reactant": "C=C[C@H](CC)C(=C)[C@@H](C)O", "reactions_kcal_mol": [{"product": "C=C1[C@@H](C)O[C@@H](C)[C@@H]1CC", "barrier": 54, "reaction_energy": -16, "error": 1}, {"product": "C=C1[C@@H](CC)CCO[C@@H]1C", "barrier": 67, "reaction_energy": -14, "error": 1}, {"product": "CCC1=CCC[C@H]1[C@@H](C)O", "barrier": 70, "reaction_energy": -23, "error": 1}, {"product": "C=C(/C(=C/C)CC)C(C)O", "barrier": 86, "reaction_energy": -4, "error": 1, "type": "[1,3] hydrogen shift"}, {"product": "C=CC(C=C)CC.CC=O", "barrier": 89, "reaction_energy": 14, "error": 1, "type": "loss of acetaldehyde"}, {"product": "CC[C@H]1C=CC[C@@H]1[C@@H](C)O", "barrier": 106, "reaction_energy": -19, "error": 1}]}

---

{"reactant": "N=C/C(N)=C/Cl.NC#C/N=C/O", "reactions_kcal_mol": [{"product": "N=C[C@]1(N)[C@@H](Cl)C(N)=C=N[C@H]1O", "barrier": 27, "reaction_energy": -9, "error": 1, "type": "[4+2] cycloaddition"}]}

---

{"reactant": "C/C(O)=C(\\O)F.C=COPO", "reactions_kcal_mol": [{"product": "C[C@H](OPO)[C@](C)(O)C(=O)F", "barrier": 12, "reaction_energy": -54, "error": 1, "type": "addition"}, {"product": "C=C(O)[C@](O)(F)[C@H](C)OPO", "barrier": 36, "reaction_energy": -37, "error": 1, "type": "addition"}, {"product": "C/C(OC(C)OPO)=C(\\O)F", "barrier": 40, "reaction_energy": -23, "error": 1, "type": "addition"}]}

---

{"reactant": "CCC1=C(N)N=C=C1", "reactions_kcal_mol": [{"product": "CC/C([C]N)=C/C#N", "barrier": 9, "reaction_energy": -24, "error": 2, "type": "ring opening"}, {"product": "CCC1=C[C]NC1=N", "barrier": 38, "reaction_energy": -24, "error": 2, "type": "[1,6] hydrogen shift"}, {"product": "NC1=NC=CC12CC2", "barrier": 58, "reaction_energy": -52, "error": 2}, {"product": "CC/C(C=N)=C/C#N", "barrier": 58, "reaction_energy": -58, "error": 2}, {"product": "C/C=C1/C=CN=C1N", "barrier": 65, "reaction_energy": -60, "error": 2, "type": "[1,5] hydrogen shift"}]}